Reactions found by calculation (electronic energies, gas phase; products apart; closed-shell steps only; ±0.6 kcal/mol)

C[C@@H]1C[C@H:1]([PH2:2])[NH:3]N1C>>CC1C[CH:1]=[N:3]N1C.[PH3:2]
broken C1–P2, N3–H4; formed P2–H4
Ea = 50.7 kcal/mol, energy change 7.7 kcal/mol

C[C@@H]1C[C@H:1](P)N[N:2]1C>>CC1C[C-:1](P)N[NH+:2]1C
broken C1–H3; formed N2–H3
Ea = 70.1 kcal/mol, energy change 60.1 kcal/mol

C[N:3]1N[C@@H](P)C[C@H:2]1[CH3:1]>>C[NH:3]NC(P)C[CH:2]=[CH2:1]
broken C1–H4, C2–N3; formed N3–H4
Ea = 70.9 kcal/mol, energy change 19.1 kcal/mol

C[C@@H]1C[C@H](P)[NH:1][N:2]1[CH3:3]>>C[C@H](C[C@H](P)[NH2:1])[N:2]=[CH2:3]
broken N1–N2, C3–H4; formed N1–H4
Ea = 71.0 kcal/mol, energy change -9.8 kcal/mol